Calculated relative energies of isomers, kJ/mol (electronic energies, gas phase; best shapes found; machine-learned potential, ±2 kJ/mol)

| isomer | energy |
|---|---|
| CCC1COPC1 | 0 |
| OC1CCCPC1 | 17 |
| OCC1CCPC1 | 34 |
| CCC(C=P)CO | 119 |

---

| isomer | energy |
|---|---|
| C=N/C(=C/SC)C(C)O | 0 |
| CS[C@H]1CN=C1[C@H](C)O | 5 |
| C=N[C@]1(CSC)O[C@@H]1C | 34 |

---

| isomer | energy |
|---|---|
| COC(C)C(=S)S | 0 |
| C=CC(S)(S)CO | 17 |
| CC1OCC1(S)S | 44 |

---

| isomer | energy |
|---|---|
| COC1=CCN=NC1 | 0 |
| COC1=C[CH-][NH+]=NC1 | 34 |
| COC12CC=NN1C2 | 40 |
| COC1=CCN=[NH+][CH-]1 | 45 |
| CO[C@H]1C=NN2C[C@H]12 | 60 |